Computed reactions and barriers (electronic energies, gas phase; ±0.6 kcal/mol)

O=[C:1]=Cc1scc(Br)[cH:2]1 → O=[C:1]1C=C2SC=C(Br)[CH:2]21 (ring closure (ring of 4)): formed C1-C2; activation energy 39.1 kcal/mol; ΔE 29.1 kcal/mol

O=[C:1]=Cc1cc(Br)[cH:2]s1 → O=[C:1]1C=C2C=C(Br)[CH:2]1S2 (ring closure (ring of 5)): formed C1-C2; activation energy 86.7 kcal/mol; ΔE 72.4 kcal/mol

Brc1csc([CH:2]=C=[O:1])c1 → Brc1csc([C:2]#C[OH:1])c1 (rearrangement): broken C2-H3; formed O1-H3; activation energy 87.5 kcal/mol; ΔE 28.8 kcal/mol

O=[C:1]=C[c:2]1c[c:3](Br)c[s:4]1 → O=[C:1]1C=[C:2]=C[C:3]1(Br)C=[S:4] ([3,3] sigmatropic shift): broken C2-S4; formed C1-C3; activation energy 88.7 kcal/mol; ΔE 76.4 kcal/mol